Computed reactions and their energies (gas phase, no zero-point energy; reactants and products apart; ±0.7 kcal/mol)

# C1=CC(C2CCC2)CC1.CS
  CS[C@H]1CCC[C@@H]1C1CCC1   ΔE -22.5 kcal/mol
  CS[C@H]1CC[C@@H](C2CCC2)C1   ΔE -21.8 kcal/mol
  CS[C@H]1CCC[C@H]1C1CCC1   ΔE -21.8 kcal/mol

# CCC1C=CCC1.CCO
  CCO[C@H]1CCC[C@H]1CC   ΔE -16.3 kcal/mol
  CCO[C@H]1CC[C@@H](CC)C1   ΔE -15.8 kcal/mol
  CCO[C@H]1CC[C@H](CC)C1   ΔE -16.1 kcal/mol
  CC.CCC1=CC=CC1.O   ΔE 3.9 kcal/mol

# C=C(C)O/C(=C/OC)OC
  C#CC.COCC(=O)OC   ΔE 0.9 kcal/mol
  C=C=C.COCC(=O)OC   ΔE 2.2 kcal/mol
  CC(C)=O.COC#COC   ΔE 35.5 kcal/mol
  CO/C=C1\OCC(C)(C)O1   ΔE -22.7 kcal/mol

# CP(C)C1C=CCC1.F
  CP(C)[C@H]1CCC[C@@H]1F   ΔE -12.8 kcal/mol
  CP(C)[C@H]1CC[C@H](F)C1   ΔE -13.8 kcal/mol
  CCC(/C=C\F)P(C)C   ΔE 4.1 kcal/mol

# CCC1=C(O)C(C)(Cl)OCO1
  CCC(=O)/C(O)=C(/C)OCCl   ΔE 6.9 kcal/mol
  C=O.CCC(=O)/C(O)=C(\C)Cl   ΔE 18.9 kcal/mol
  CC[C@H]1OCO[C@](C)(Cl)C1=O   ΔE -4.3 kcal/mol
  C.C=C1OCOC(C)(Cl)C1=O   ΔE 15.7 kcal/mol

# C=C/C(=C/[SiH3])C(C)(F)CCl
  C[C@](F)(CCl)C1=CC[C@H]1[SiH3]   ΔE 6.3 kcal/mol
  C/C=C(\C=[SiH2])C(C)(F)CCl   ΔE 14.4 kcal/mol
  C=C/C(=C/[SiH3])C(=C)CCl.F   ΔE 13.7 kcal/mol
  C=C/C(C=[SiH2])=C(/C)F.CCl   ΔE 38.7 kcal/mol
  C.C=C/C(C=[SiH2])=C(\F)CCl   ΔE 37.0 kcal/mol